Calculated relative energies of isomers, kcal/mol (gas phase, electronic energies; best shapes found; machine-learned potential)

isomer,energy
C=C[C@@H](Br)[C@@H]1C(=C)CO[C@@H]1N,0
C=CC(Br)/C(=C/N)C(=C)CO,9 ± 1
C=C[C@@H](Br)[C@@H](C=N)C(=C)CO,11 ± 1

isomer,energy
CC1=CC(=[PH](Br)CO)N=C1C,0
CC1=N[C@@]2(Br)PCO[C@H]2[C@@H]1C,1 ± 1
CC1=CC(Br)(PCO)N=C1C,8 ± 1
CC1=C[C@@]2(Br)N[C@]1(C)OCP2,9 ± 1
CC1=C(C)C(PCO)C(Br)=N1,10 ± 1

isomer,energy
CNC(C)=C1CCCC1,0
C=C(CCC)/C(C)=N/C,9 ± 1
C=CCC(=C)C(C)NC,22 ± 1

isomer,energy
F/C=C(/P)C1N=N1,0
FCC(=P)C1N=N1,0
F/C=C(/[PH-])C1N=[NH+]1,42 ± 2